Computed reactions and their energies (electronic energies, gas phase; reactants and products apart; closed-shell steps only)

product, reaction energy (kcal/mol)

# CP(Br)OCN
Br.C=POCN	45.0 ± 0.4  (loss of hydrogen bromide)
NCOPCBr	29.8 ± 0.4

# BrC1=CC=C=CO1
C#C/C=C\C(=O)Br	-31.0 ± 0.5  (ring opening)

# C=C(CC)C(F)=C=CC
C/C=C1\CC(CC)=C1F	-8.1 ± 0.6  (ring closure (ring of 4))
C/C=C1/CC(CC)=C1F	-7.9 ± 0.6  (ring closure (ring of 4))
CC#C/C(F)=C(\C)CC	-4.4 ± 0.6  ([1,5] hydrogen shift)
C=CC1=C(F)C1(C)CC	21.5 ± 0.6
C=CC#CC(=C)CC.F	9.8 ± 0.6  (loss of hydrogen fluoride)
C=C/C=C(/F)C(=C)CC	-14.3 ± 0.6  ([1,3] hydrogen shift)
CC=C=C(F)C1(C)CC1	8.2 ± 0.6
C#CC(F)=C(CC)CC	1.5 ± 0.6  ([1,5] shift of a group)

# S=NC#CC1CC1
C1CC1[C-]1C2=N[S+]21	31.1 ± 2.1
SN=C=C1[C@H]2C[C@@H]12	9.1 ± 2.1
N#CC(=S)C1CC1	-58.7 ± 2.1  ([1,3] shift of a group)
SN=C=C=C1CC1	0.5 ± 2.1  ([1,5] hydrogen shift)
C1=C=NSCCC=1	-15.1 ± 2.1  ([1,5] shift of a group)

# C=NC(C#CC(=C)N)CC
C=C1C#CC(CC)NCN1	11.6 ± 0.7
C=N[C@@H]1C(=C=C(C)N)[C@H]1C	16.6 ± 0.7

# C#C[SiH3].C=CC(N)(N)S
NC(N)(S)CCC=C=[SiH2]	-5.0 ± 0.6  (addition)
C=CC(N)(N)S/C=C/[SiH3]	-30.6 ± 0.6  (addition)
C#C[SiH2]CCC(N)(N)S	-33.6 ± 0.6  (addition)

# CC1N=CCC=C1Br
C[C@@H]1N2CC=C[C@]12Br	21.0 ± 0.6
Brc1cccnc1.C	-8.9 ± 0.6  (loss of methane)
CC1=N[C@@H]2C[C@@H]2[C@@H]1Br	5.7 ± 0.6
C/C=C(/Br)CCC#N	-2.8 ± 0.6

# C1CC2(CC2)O1.C=CC(F)C=S
F[C@@H](C=S)[C@@H]1CCC2(CC2)OC1	-51.8 ± 0.8
F[C@@H](C=S)[C@H]1CC2(CCO1)CC2	-52.7 ± 0.8

# F[C@@H]1[C@@H]2C[C@@]1(Cl)S2
F[C@@H]1C[C@@]2(Cl)S[C@@H]12	-11.4 ± 0.5

# C[C@@]1(C[C@@](C)(O)F)CO1
CC(=O)CC1(C)CO1.F	11.9 ± 0.6  (loss of hydrogen fluoride)
C[C@@H](C=O)C[C@@](C)(O)F	-16.7 ± 0.6
CC(=O)F.CC1(C)CO1	7.4 ± 0.6

# CC[C@@]1(C#N)CN[C@@H]1C
C=CNCC(=C=N)CC	22.7 ± 0.6
CC[C@]12CN(C1=N)[C@@H]2C	41.7 ± 0.6

# CN/N=C(/CCP)ON
C[NH+](N)/N=C(\[O-])CCP	-26.0 ± 0.6  ([1,4] shift of a group)
C=C(NNC)ON.C=P	36.0 ± 0.6
C=N.N=C(CCP)ON	-5.6 ± 0.6